[R]C1CCCC1=O ([1,3] hydrogen shift): computed barriers for 34 substituents R (gas phase, no zero-point energy; closed-shell steps only; lowest routes found)

R = allyl: C=CCC1CCCC1=O → C=CCC1=C(O)CCC1

| R | barrier (kcal/mol) | reaction energy (kcal/mol) |
|---|---|---|
| methylsulfinyl | 44.6 ± 0.6 | +4.2 ± 0.6 |
| acetoxy | 48.1 ± 0.4 | +8.4 ± 0.4 |
| methylsulfonyl | 63.2 ± 0.7 | +3.8 ± 0.7 |
| formyl | 66.5 ± 0.3 | -1.5 ± 0.3 |
| silyl | 67.5 ± 0.5 | +7.7 ± 0.5 |
| acetyl | 69.6 ± 0.4 | -1.0 ± 0.4 |
| methoxycarbonyl | 70.8 ± 0.4 | -1.5 ± 0.4 |
| carboxy | 71.1 ± 0.4 | -1.3 ± 0.4 |
| cyano | 71.8 ± 0.6 | +2.5 ± 0.6 |
| propynyl | 72.7 ± 0.4 | +2.7 ± 0.4 |
| carbamoyl | 73.2 ± 0.6 | +1.1 ± 0.6 |
| dihydroxyboryl | 73.6 ± 0.6 | +6.2 ± 0.6 |
| trifluoromethyl | 73.7 ± 0.7 | +7.2 ± 0.7 |
| fluoromethyl | 73.7 ± 0.6 | +11.1 ± 0.6 |
| 2-furyl | 74.0 ± 0.4 | +2.1 ± 0.4 |
| oxiranyl | 74.5 ± 0.4 | +10.3 ± 0.4 |
| difluoromethyl | 74.5 ± 0.7 | +9.4 ± 0.6 |
| cyclopropyl | 75.5 ± 0.4 | +8.3 ± 0.4 |
| mercapto | 75.9 ± 0.5 | +6.3 ± 0.5 |
| methylthio | 76.6 ± 0.6 | +7.2 ± 0.6 |
| isopropenyl | 76.7 ± 0.4 | +6.0 ± 0.4 |
| methyl | 77.1 ± 0.3 | +10.3 ± 0.3 |
| isopropyl | 77.1 ± 0.4 | +10.6 ± 0.4 |
| ethyl | 77.5 ± 0.3 | +10.6 ± 0.3 |
| tert-butyl | 77.6 ± 0.4 | +11.5 ± 0.4 |
| bromo | 77.7 ± 0.5 | +7.9 ± 0.5 |
| chloromethyl | 78.2 ± 0.6 | +10.4 ± 0.6 |
| allyl | 78.3 ± 0.4 | +9.7 ± 0.4 |
| chloro | 78.5 ± 0.5 | +6.9 ± 0.5 |
| carboxymethyl | 78.5 ± 0.4 | +8.9 ± 0.4 |
| 2-hydroxyethyl | 78.5 ± 0.4 | +11.4 ± 0.4 |
| propargyl | 80.8 ± 0.4 | +9.3 ± 0.4 |
| fluoro | 83.4 ± 0.5 | +8.9 ± 0.5 |
| hydroxy | 84.1 ± 0.3 | +10.1 ± 0.3 |